Computed reactions and barriers (gas phase, no zero-point energy; relative to separate molecules; products apart, ions in contact; closed-shell steps only; machine-learned potential)

reactant: CC/C(=C\[C:1]1(C)[CH2:2][O:3]1)C(=O)Br
product: CC/C(=C\[CH:1](C)[CH:2]=[O:3])C(=O)Br
bonds: broken C1–O3, C2–H4; formed C1–H4
barrier: 216 ± 9 kJ/mol
reaction energy: -75 ± 3 kJ/mol

reactant: C[CH2:1]/C(=C\[C:2]1(C)C[O:3]1)C(=O)Br
product: C/[CH:1]=C(\C=[C:2](\C)C[OH:3])C(=O)Br
bonds: broken C1–H4, C2–O3; formed O3–H4
barrier: 249 ± 10 kJ/mol
reaction energy: -50 ± 3 kJ/mol

* * *

reactant: C=[C:1]=[N:2]NC.N[c:3]1cc[c:4](N)o1
product: C=[C:1]1[N:2](NC)[C@:4]2(N)C=C[C@@:3]1(N)O2
bonds: formed C1–C3, N2–C4
barrier: 81 ± 4 kJ/mol
reaction energy: -71 ± 4 kJ/mol

reactant: C=[C:1]=[N:2]NC.Nc1ccc([NH2:3])o1
product: C=[C:1]([NH:2]NC)[NH:3]c1ccc(N)o1
bonds: broken N3–H4; formed C1–N3, N2–H4
barrier: 180 ± 4 kJ/mol
reaction energy: -107 ± 4 kJ/mol

* * *

reactant: CN/C=N/[N:1]([C@H](C)O)[C@@H:2](C)[OH:3]
product: CN/C=N/[NH:1]C(C)O.C[CH:2]=[O:3]
bonds: broken N1–C2, O3–H4; formed N1–H4
barrier: 164 ± 3 kJ/mol
reaction energy: 54 ± 3 kJ/mol

reactant: CN/C=N/N([C@@H](C)O)[C@H:1]([CH3:2])[OH:3]
product: CN/C=N/N(C(C)O)[CH:1]=[O:3].[CH4:2]
bonds: broken C1–C2, O3–H4; formed C2–H4
barrier: 334 ± 3 kJ/mol
reaction energy: 2 ± 3 kJ/mol

* * *

reactant: C[C:1](O)([O:2][P:3](=O)([O-])O)[O:4]C
product: C[C:1](O)=[O:2].C[O:4][P:3](=O)([O-])O
bonds: broken C1–O4, O2–P3; formed P3–O4
barrier: 237 ± 3 kJ/mol
reaction energy: -48 ± 3 kJ/mol

* * *

reactant: C[C:1](C)(N(CN)[OH:3])[PH2:2]
product: C[C:1](C)=[N+](CN)[O-:3].[PH3:2]
bonds: broken C1–P2, O3–H4; formed P2–H4
barrier: 162 ± 2 kJ/mol
reaction energy: 73 ± 3 kJ/mol

reactant: CC(C)(P)[N:1](O)[CH2:2][NH2:3]
product: CC(C)(P)[NH:1]O.[CH2:2]=[NH:3]
bonds: broken N1–C2, N3–H4; formed N1–H4
barrier: 246 ± 2 kJ/mol
reaction energy: 85 ± 2 kJ/mol

reactant: C[C:1](C)([PH2:2])[N:3](O)[CH2:4][NH2:5]
product: C[C:1](C)=[N:3]O.[CH2:4]=[NH:5].[PH3:2]
bonds: broken C1–P2, N3–C4, N5–H6; formed P2–H6
barrier: 261 ± 2 kJ/mol
reaction energy: 113 ± 2 kJ/mol

reactant: CC(C)(P)[N:1]([OH:2])[CH2:3]N
product: CC(C)(P)/[N:1]=[CH:3]\N.[OH2:2]
bonds: broken N1–O2, C3–H4; formed O2–H4
barrier: 264 ± 2 kJ/mol
reaction energy: -134 ± 2 kJ/mol

reactant: C[C:1](P)([CH3:2])[N:3](O)CN
product: C[C:1](P)=[CH2:2].NC[NH:3]O
bonds: broken C1–N3, C2–H4; formed N3–H4
barrier: 290 ± 2 kJ/mol
reaction energy: 79 ± 2 kJ/mol

reactant: C[C:1](C)(P)[N:2](CN)[OH:3]
product: C[CH:1](C)P.NC[N:2]=[O:3]
bonds: broken C1–N2, O3–H4; formed C1–H4
barrier: 427 ± 3 kJ/mol
reaction energy: 96 ± 2 kJ/mol

* * *

reactant: S=C=C1CO[NH:1][CH:2]1[Cl:3]
product: S=C=C1CO[N:1]=[CH:2]1.[ClH:3]
bonds: broken N1–H4, C2–Cl3; formed Cl3–H4
barrier: 95 ± 2 kJ/mol
reaction energy: 2 ± 2 kJ/mol

reactant: S=C=[C:1]1[CH2:2][O:3]N[CH:4]1Cl
product: Cl/[CH:4]=[NH+]\[O-:3].S=C=[C:1]=[CH2:2]
bonds: broken C1–C4, C2–O3
barrier: 213 ± 2 kJ/mol
reaction energy: 190 ± 2 kJ/mol

reactant: S=[C:1]=C1C(Cl)[NH:4][O:3][CH2:2]1
product: S=[CH:1]C(C(Cl)[N:4]=[O:3])=[CH2:2]
bonds: broken C2–O3, N4–H5; formed C1–H5
barrier: 220 ± 9 kJ/mol
reaction energy: 34 ± 2 kJ/mol

* * *

reactant: CC[C:1]1([CH3:2])C(C)(C)SC[O:3]1
product: CC[C:1](C(C)(C)SC[OH:3])=[CH2:2]
bonds: broken C1–O3, C2–H4; formed O3–H4
barrier: 267 ± 3 kJ/mol
reaction energy: 55 ± 3 kJ/mol

reactant: CCC1(C)OC[S:1][C:2]1(C)[CH3:3]
product: CCC(C)(OC[SH:1])[C:2](C)=[CH2:3]
bonds: broken S1–C2, C3–H4; formed S1–H4
barrier: 271 ± 3 kJ/mol
reaction energy: 84 ± 3 kJ/mol

reactant: CC[C:1]1(C)C(C)(C)[S:4][CH2:3][O:2]1
product: CC[C:1]1(C)C(C)(C)[S:4]1.[O:2]=[CH2:3]
bonds: broken C1–O2, C3–S4; formed C1–S4
barrier: 290 ± 3 kJ/mol
reaction energy: 108 ± 3 kJ/mol

reactant: CCC1(C)O[CH2:1][S:2][C:3]1(C)C
product: CCC(C)(O[CH:1]=[S:2])[CH:3](C)C
bonds: broken C1–H4, S2–C3; formed C3–H4
barrier: 316 ± 9 kJ/mol
reaction energy: 36 ± 3 kJ/mol

reactant: CCC1(C)OC[S:1][C:2]1(C)[CH3:3]
product: CC[C@]1(C)OC[S:1][CH2:3][C@@H:2]1C
bonds: broken S1–C2, C3–H4; formed S1–C3, C2–H4
barrier: 386 ± 3 kJ/mol
reaction energy: 10 ± 3 kJ/mol

* * *

reactant: FC1O[C:3]1=[CH2:2].NCCN[PH2:1]
product: NCCN[PH:1][CH2:2][C@H:3]1O[C@H]1F
bonds: broken P1–H4; formed P1–C2, H4–C3
barrier: 131 ± 3 kJ/mol
reaction energy: -161 ± 3 kJ/mol

reactant: C=[C:2]1[O:3][CH:4]1[F:5].PNCC[NH2:1]
product: C=[C:2]([NH:1]CCNP)[CH:4]=[O:3].[FH:5]
bonds: broken N1–H6, C2–O3, C4–F5; formed N1–C2, H6–F5
barrier: 136 ± 3 kJ/mol
reaction energy: -179 ± 3 kJ/mol

reactant: FC1[C:3](=[CH2:2])[O:4]1.PNCC[NH2:1]
product: FC([C:3]#[CH:2])[OH:4].PNCC[NH2:1]
bonds: broken N1–H5, C2–H6, C3–O4; formed N1–H6, H5–O4
barrier: 148 ± 3 kJ/mol
reaction energy: -26 ± 3 kJ/mol

reactant: FC1OC1=[CH2:2].NCC[NH:1]P
product: NCC[NH+:1](P)[CH2:2][C-]1OC1F
bonds: formed N1–C2
barrier: 195 ± 3 kJ/mol
reaction energy: 150 ± 3 kJ/mol